Isomers by computed energy, kcal/mol (electronic energies, gas phase; best shapes found; from a machine-learned potential, ±0.6 kcal/mol)

CN/C(=C/N)C(N)=O < C/N=C(/CN)C(N)=O < C/N=C(/CN)C(=N)O < C=N/C(CN)=C(/N)O
0.0, 8.5, 19.4, 20.6